C#CCCF with 11 partners: lowest computed barriers found (gas phase, electronic energies; relative to separate molecules)

- ozone → FCCC1=COOO1 (barrier 33 ± 3 kJ/mol, reaction energy -263 ± 2 kJ/mol)
- boron trifluoride → FCC/C(F)=C/B(F)F (barrier 130 ± 3 kJ/mol, reaction energy -2 ± 3 kJ/mol)
- methyl vinyl ether → COCCC=C=CCF (barrier 138 ± 3 kJ/mol, reaction energy -89 ± 3 kJ/mol)
- hydrogen cyanide → N=CC=C=CCF (barrier 142 ± 2 kJ/mol, reaction energy -51 ± 2 kJ/mol)
- isoprene → C=C(C)C(C)C=C=CCF (barrier 148 ± 3 kJ/mol, reaction energy -93 ± 3 kJ/mol)
- phenol → O=C1C=CC=CC1/C=C/CCF (barrier 156 ± 4 kJ/mol, reaction energy -70 ± 4 kJ/mol)
- hydroxylamine → [CH-]=C(CCF)[NH2+]O (barrier 157 ± 2 kJ/mol, reaction energy +137 ± 2 kJ/mol)
- hydrogen chloride → C=C(Cl)CCF (barrier 164 ± 2 kJ/mol, reaction energy -130 ± 2 kJ/mol)
- ethanol → C=C(CCF)OCC (barrier 196 ± 2 kJ/mol, reaction energy -147 ± 2 kJ/mol)
- hydrogen sulfide → C=C(S)CCF (barrier 207 ± 2 kJ/mol, reaction energy -141 ± 2 kJ/mol)
- methanethiol → C=C(CCF)SC (barrier 220 ± 2 kJ/mol, reaction energy -158 ± 2 kJ/mol)